Calculated relative energies of isomers, kJ/mol (gas phase, no zero-point energy; best shapes found; from a machine-learned potential, ±3 kJ/mol)

| isomer | energy |
|---|---|
| CCC(=O)CC(C)(P)C=S | 0 |
| C/C=C(\CO)C(C)(P)C=S | 82 |
| CC[C@]1([C@]2(C)P[C@@H]2S)CO1 | 98 |
| CC[C@]1([C@](C)(P)C=S)CO1 | 112 |

| isomer | energy |
|---|---|
| C=C/C=C1/NOC1(C)C | 0 |
| C=CC#CC(C)(C)ON | 51 |
| CC=C=C1CC1(C)ON | 126 |